Hydrogen transfer between molecules, calculated (electronic energies, gas phase; relative to separate molecules; products in contact; closed-shell steps only; machine-learned potential)

(reaction energy, barrier; kcal/mol)
C=C(NS)OC.SC1=NSS1 | CO/C(C)=[NH+]/S.[S-]C1=NSS1 | -17.7 ± 0.8 | 5.9 ± 0.8
S=N[C@]12C[C@H]1C2.SC1OCO1 | S=[NH+][C@]12C[C@H]1C2.[S-]C1OCO1 | 13.6 ± 2.1 | 15.7 ± 2.1
C/N=C1/CC1=S.CCCN(O)S | C/N=C1/CC1[S-].CCC[N+](O)=S | 5.7 ± 2.2 | 24.1 ± 2.2
CC(O)/C=C/P.CC1(F)C=C1S | CC(O)/C=C/[PH-].CC1(F)CC1=[SH+] | 24.1 ± 2.2 | 31.7 ± 2.2
C=NC(=C)F.ON1CC1Br | C=C(F)[N-]C.O[N+]1=CC1Br | 59.5 ± 2.1 | 61.7 ± 2.1